Partners for O/C=C/C(F)(F)F: lowest computed barriers found (gas phase, no zero-point energy; reactants and products apart; machine-learned potential)

| partner | products | barrier (kcal/mol) | reaction energy (kcal/mol) |
|---|---|---|---|
| dimethylborane | CB(C)C(CO)C(F)(F)F | 4.3 ± 0.7 | -31.4 ± 0.7 |
| hydroxyborane | OBC(CO)C(F)(F)F | 10.8 ± 0.6 | -32.6 ± 0.6 |
| ammonia | F.N.O=CC=C(F)F | 23.8 ± 0.6 | 19.8 ± 0.6 |
| hydrogen cyanide | N=CC(C=O)C(F)(F)F | 24.1 ± 0.6 | -12.4 ± 0.6 |
| hydrazoic acid | O[C@@H]1N=NN[C@H]1C(F)(F)F | 24.3 ± 0.7 | -22.2 ± 0.7 |
| 2-methoxybutadiene | C=C(OC)[C@@H](C)[C@@H](C=O)C(F)(F)F | 27.2 ± 0.9 | -29.0 ± 0.9 |
| pyrrole | O=C[C@@H]([C@@H]1CC=CN1)C(F)(F)F | 30.4 ± 0.8 | -4.7 ± 0.8 |
| silane | FC(F)(F)/C=C/O[SiH3].[H][H] | 42.7 ± 0.6 | -15.0 ± 0.6 |
| methanethiol | CSC(O)CC(F)(F)F | 43.5 ± 0.6 | -22.5 ± 0.7 |
| ethanol | CCOC(O)CC(F)(F)F | 44.9 ± 0.7 | -21.9 ± 0.7 |
| phosphine | OC(P)CC(F)(F)F | 46.4 ± 2.1 | -20.8 ± 0.6 |